Calculated reactions (electronic energies, gas phase; relative to separate molecules; closed-shell steps only)

C1=[C:1](c2ccncc2)C[CH2:2]1.CO[CH:4]=[CH2:3] → CO[CH2:4][CH2:3][C:1]1(c2ccncc2)C=[CH:2]C1 (addition): broken C2–H5; formed C1–C3, H5–C4; barrier 1.90 ± 0.04 eV

* * *

C[C:2](C[c:1]1ncccc1[CH:4](F)F)=[O:3] → C[C@@:2]1([OH:3])C[C@@:1]12N=CC=CC2=[C:4](F)F (rearrangement): broken C4–H5; formed C1–C2, O3–H5; barrier 2.90 ± 0.04 eV

CC([CH2:1]c1ncccc1C(F)F)=[O:2] → C/C(=[CH:1]\c1ncccc1C(F)F)[OH:2] ([1,3] hydrogen shift): broken C1–H3; formed O2–H3; barrier 2.91 ± 0.04 eV

C[C:2](=O)[CH2:1]c1ncccc1[CH:3](F)F → C[CH:2]=O.F[C:3](F)=c1cccnc1=[CH2:1] (loss of acetaldehyde): broken C1–C2, C3–H4; formed C2–H4; barrier 3.61 ± 0.04 eV

C[C:3]([CH2:2]c1nccc[c:1]1C(F)F)=[O:4] → C[C@H:3]1[CH:2]=C2N=CC=C[C@:1]2(C(F)F)[O:4]1 (rearrangement): broken C2–H5; formed C1–O4, C3–H5; barrier 3.71 ± 0.10 eV

FC(F)c1c(CC([CH3:3])=[O:4])nc[cH:2][cH:1]1 → FC(F)C1=C2CC(=[CH2:3])[O:4][CH:2](C=N2)[CH2:1]1 (rearrangement): broken C3–H5; formed C1–H5, C2–O4; barrier 5.11 ± 0.04 eV

* * *

Fc1ccc[n:1]c1[NH2:2] → Fc1ccc[nH:1]c1=[NH:2] (hydrogen shift): broken N2–H3; formed N1–H3; barrier 2.22 ± 0.02 eV

N[c:3]1nc[cH:2][cH:1][c:4]1F → N[C@:3]12N=C[C@@H:2]3[C@H:1]1[C@@:4]32F (rearrangement): formed C1–C3, C2–C4; barrier 3.98 ± 0.03 eV

Fc1c[cH:1]cnc1[NH2:2] → FC1=C[CH2:1]C=NC1=[NH:2] ([1,5] hydrogen shift): broken N2–H3; formed C1–H3; barrier 4.53 ± 0.02 eV

Nc1nc[cH:1]c[c:2]1F → NC1=NC=[C:1]=C[CH:2]1F (rearrangement): broken C1–H3; formed C2–H3; barrier 5.04 ± 0.02 eV

* * *

CNC(N)NC/C(=C/[CH2:2][OH:3])[OH:1] → CNC(N)NCC(C=[CH2:2])=[O:1].[OH2:3] (loss of water): broken O1–H4, C2–O3; formed O3–H4; barrier 1.43 ± 0.03 eV

CN[CH:1]([NH2:2])[NH:3]C/C(=C/CO)[OH:4] → CN/[CH:1]=[N:3]/C/C(=C/CO)[OH:4].[NH3:2] (loss of ammonia): broken C1–N2, N3–H5, O4–H6; formed N2–H6, O4–H5; barrier 2.23 ± 0.03 eV

C[NH:1][CH:2](NC/C(O)=C/CO)[NH2:3] → C[NH2:1].OC/C=C(\O)CN[CH:2]=[NH:3] (loss of methylamine): broken N1–C2, N3–H4; formed N1–H4; barrier 2.54 ± 0.03 eV

CN[CH:1](N)[NH:2][CH2:3]/C(O)=[CH:4]/CO → CN[C:1](N)=[NH:2].OC[CH2:4]C(O)=[CH2:3] (fragmentation): broken C1–H5, N2–C3; formed C4–H5; barrier 2.56 ± 0.04 eV

* * *

CC([NH:1]c1cccnc1)=[O:2] → C/C(=[N:1]\c1cccnc1)[OH:2] ([1,3] hydrogen shift): broken N1–H3; formed O2–H3; barrier 1.89 ± 0.03 eV

O=[C:2]([NH:1]c1cccnc1)[CH3:3] → O=[C:2]=[N:1]c1cccnc1.[CH4:3] (loss of methane): broken N1–H4, C2–C3; formed C3–H4; barrier 3.65 ± 0.03 eV

CC(=O)[NH:2]c1cc[cH:1]nc1 → CC(=O)/[N:2]=C1\C=C[CH2:1]N=C1 ([1,5] hydrogen shift): broken N2–H3; formed C1–H3; barrier 4.70 ± 0.03 eV

* * *

O=S(c1cccnc1)([CH3:1])=[O:2] → O=S(c1cccnc1)(=[CH2:1])[OH:2] ([1,3] hydrogen shift): broken C1–H3; formed O2–H3; barrier 2.79 ± 0.03 eV